Ring opening, calculated (gas phase, no zero-point energy)

(barrier, reaction energy; kcal/mol)
ClC1=C[C@@H]2S[C@H]12 | Clc1ccsc1 | 38.1 ± 2.1 | -55.3 ± 0.4
FC1OC2=C1OC2 | C=C1OC(F)C1=O | 20.0 ± 0.5 | -80.3 ± 0.5
C=N/C=C1/OCC=C1NC | C=CC(=[NH+]\C)/C([O-])=C\N=C | 37.3 ± 0.7 | 22.4 ± 0.7
CC1=NC(N)C1=O | CC(=C=O)/N=C/N | 26.2 ± 0.5 | -0.4 ± 0.5
O=C1[C@@H](S)OP[C@@H]1P | O=C(C=[SH+])C(P)P[O-] | 49.4 ± 2.1 | 33.5 ± 2.1
O=C(Cl)C1C=CC1 | C=C/C=C/C(=O)Cl | 32.1 ± 0.5 | -13.2 ± 0.5
CC(=O)OC1=C(N)OC1 | C=C(OC(C)=O)C(N)=O | 22.7 ± 0.6 | -40.5 ± 0.6
ON1CC2=C1OCCO2 | C=C1OCCO/C1=N\O | 16.9 ± 0.6 | -31.5 ± 0.6
NC1=C(C=S)CC1 | C=C(N)C(=C)C=S | 38.2 ± 0.5 | 6.8 ± 0.5
CC1=C(Cl)[C@@]2(C)C[C@@H]12 | CC1=CCC(C)=C1Cl | 29.9 ± 2.1 | -44.4 ± 0.6
COC1ON1C(=O)C(=O)F | CO/C=[N+](\[O-])C(=O)C(=O)F | 29.8 ± 0.7 | 1.9 ± 0.7
FC#C/C(=C\S)C1=CCS1 | C=CC(=S)/C(C#CF)=C/S | 26.7 ± 0.7 | -1.7 ± 0.7
N/C(S)=C1\CO1 | C=C([O-])C(=[NH2+])S | 23.4 ± 2.0 | -19.1 ± 0.4